Lowest calculated barriers found (gas phase, electronic energies; relative to the pair in contact; products in contact; machine-learned potential, ±3 kJ/mol)

reaction, barrier, reaction energy (kJ/mol)
C=[N+]([O-])[O-].COCCOC >> CC[N+](=O)[O-].COCC[O-]  166  1
C=[N+]([O-])[O-].COCCOC >> C=COC.C[N+](=O)[O-].C[O-]  203  63
C=[N+]([O-])[O-].COCCOC >> O=N[O-].[CH2-][O+](C)CCOC  343  252